Easiest reactions found, calculated (gas phase, no zero-point energy; reactants and products apart; closed-shell steps only; from a machine-learned potential)

# CCCC(O)(O)C(C)C

| product | barrier (kcal/mol) | reaction energy (kcal/mol) |
|---|---|---|
| CCCC(=O)C(C)C.O | 44.7 ± 0.4 | 7.0 ± 0.4 |
| CC/C=C(/O)C(C)C.O | 67.1 ± 0.4 | 19.2 ± 0.4 |
| CCCC(O)=C(C)C.O | 67.7 ± 0.4 | 18.2 ± 0.4 |
| CC(C)C(=O)O.CCC | 79.6 ± 0.4 | -2.1 ± 0.4 |
| CCC.CCCC(=O)O | 81.1 ± 0.4 | -1.5 ± 0.4 |
| C=C.CC(C)C(C)(O)O | 96.2 ± 2.0 | 25.0 ± 0.4 |

* * *

# C/C(O[B-](F)(F)F)=[O+]/CC(C)C

| product | barrier (kcal/mol) | reaction energy (kcal/mol) |
|---|---|---|
| CC(C)COC(C)(F)OB(F)F | 31.8 ± 0.8 | 20.7 ± 0.8 |
| C=C(C)C.CC(=[OH+])O[B-](F)(F)F | 57.9 ± 0.9 | 12.6 ± 0.8 |
| CC(C)[C@H]1O[C@@]1(C)[OH+][B-](F)(F)F | 95.2 ± 2.2 | 32.6 ± 0.8 |
| COCC(C)C.FB(F)F.[C-]#[O+] | 116.2 ± 0.8 | 43.1 ± 0.8 |

* * *

# N=CC(O)=C=O.O/N=c1\ccnns1

| product | barrier (kcal/mol) | reaction energy (kcal/mol) |
|---|---|---|
| N=C/C(O)=C([O-])\[N+](O)=c1\ccnns1 | 6.1 ± 1.0 | -13.6 ± 1.0 |
| O=C1C(O)=CN[C@H]2N=NS/C(=N/O)[C@@H]12 | 24.2 ± 1.0 | -48.4 ± 1.0 |
| N=CC(=O)C(=O)C1CN=NS/C1=N/O | 26.4 ± 1.0 | -30.7 ± 1.0 |
| N=C[C@]1(O)C(=O)[C@H]2C=NN1S/C2=N/O | 30.0 ± 1.0 | -27.8 ± 1.0 |

* * *

# BCCCNC

| product | barrier (kcal/mol) | reaction energy (kcal/mol) |
|---|---|---|
| BCNCCC | 43.9 ± 0.4 | -0.7 ± 0.4 |

* * *

# C#CC(=O)NS.C[C@@H](Br)[C@H](C)F

| product | barrier (kcal/mol) | reaction energy (kcal/mol) |
|---|---|---|
| C=C(C(=O)NS)[C@](C)(Br)[C@H](C)F | 64.1 ± 2.2 | -39.5 ± 0.8 |
| C[C@H](F)[C@H](Br)CC=C=C(O)NS | 66.1 ± 0.8 | -3.4 ± 0.8 |
| C[C@@H](Br)[C@](C)(F)C=C=C(O)NS | 68.2 ± 0.8 | -6.8 ± 0.8 |

* * *

# C=C1[C@H](N)O[C@H]1N=O

| product | barrier (kcal/mol) | reaction energy (kcal/mol) |
|---|---|---|
| C=C(C=N)C(O)N=O | 35.7 ± 0.6 | -13.9 ± 0.6 |